Computed reactions and barriers (gas phase, electronic energies; relative to separate molecules; products apart, ions in contact; closed-shell steps only; machine-learned potential)

ClCO/[CH:2]=C/[SH:1]>>ClCO[CH2:2]C=[S:1]
broken S1-H3; formed C2-H3
barrier 2.48 ± 0.02 eV, reaction energy 0.01 ± 0.02 eV

C=C1CC=[C:1]2C=[C:2]2[C]O1>>C=C1CC=[C:1]=C[C:2]#CO1
broken C1-C2
barrier 0.14 ± 0.02 eV, reaction energy -0.96 ± 0.02 eV

C=C1O[C:2]C2=CC2=C[CH2:1]1>>C=C1O[CH:2]=C2C=C2C=[CH:1]1
broken C1-H3; formed C2-H3
barrier 1.69 ± 0.02 eV, reaction energy -2.14 ± 0.02 eV

C1=C[CH2:1]C=N1.CS[C@H]1C[C@H]1[NH2:2]>>CS[C@H]1C[C@H]1[NH3+:2].c1c[cH:1]c[n-]1
broken C1-H3; formed H3-N2
barrier 0.73 ± 0.03 eV, reaction energy 0.25 ± 0.03 eV

C1=[CH:1]C[CH:2]=N1.CS[C@@H]1[C@H](N)[CH2:3]1>>CS[C@@H]1[C@H](N)[C@H:3]1[C@H:2]1C[CH2:1]C=N1
broken C3-H4; formed C1-H4, C2-C3
barrier 2.43 ± 0.03 eV, reaction energy -1.02 ± 0.03 eV

F[C@:3]12C[C@@:2]1([OH:1])[C@@H:4]2[F:5]>>F[C:3]1=[CH:4][C:2](=[O:1])C1.[FH:5]
broken O1-H6, C2-C3, C4-F5; formed F5-H6
barrier 0.65 ± 0.02 eV, reaction energy -1.62 ± 0.02 eV